CS/C=C/O with 13 partners: lowest calculated barriers found (gas phase, no zero-point energy; reactants and products apart; closed-shell steps only; machine-learned potential)

| partner | products | barrier (kcal/mol) | reaction energy (kcal/mol) |
|---|---|---|---|
| methylenetrimethylphosphorane | CS/C=C/OP(C)(C)(C)C | -10.9 ± 0.7 | -26.6 ± 0.7 |
| ozone | CS[C@@H]1OOO[C@H]1O | 0.7 ± 0.7 | -59.2 ± 0.7 |
| dimethylborane | CSC(CO)B(C)C | 3.4 ± 0.6 | -31.8 ± 0.6 |
| hydroxyborane | CSC(BO)CO | 11.5 ± 0.5 | -31.2 ± 0.5 |
| formonitrile oxide | CS[C@@H]1ON=C[C@H]1O | 14.4 ± 0.6 | -42.7 ± 0.6 |
| hydrogen chloride | CSCC(O)Cl | 26.0 ± 0.4 | -20.2 ± 0.4 |
| methyl vinyl ether | CO[C@@H](C)[C@@H](C=O)SC | 26.0 ± 0.6 | -31.5 ± 0.6 |
| furan | CS[C@@H]1[C@@H](O)[C@H]2C=C[C@@H]1O2 | 29.0 ± 0.7 | -9.2 ± 0.7 |
| phenol | CSC[C@@H](O)[C@@H]1C=CC=CC1=O | 30.9 ± 0.8 | -5.3 ± 0.8 |
| aniline | CS[C@@H]1[C@@H]2C=C[C@@H](C(N)=C2)[C@H]1O | 37.1 ± 0.8 | 1.3 ± 0.8 |
| silane | CS/C=C/O[SiH3].[H][H] | 41.8 ± 0.4 | -14.7 ± 0.4 |
| phosphine | CSCC(O)P | 44.9 ± 0.4 | -20.1 ± 0.4 |
| methanol | COC(CO)SC | 57.9 ± 0.5 | -15.1 ± 0.5 |